[1,3] shift of a group: 12 computed examples (electronic energies, gas phase; closed-shell steps only; from a machine-learned potential)

barrier, reaction energy in kcal/mol
B[C@]12C(=O)[C@H]1[C@H](Br)[C@]2(N)C#N>>[BH2-]=C1[C@H]2C(=O)[NH2+][C@]1(C#N)[C@H]2Br  14.5 ± 0.8  9.8 ± 0.8
CNC#CN(C)N=C=C(C)C>>CN=C=C(N=C=C(C)C)NC  17.6 ± 0.8  -33.3 ± 0.8
O=C=C1CNO1>>O=C1CNC1=O  17.7 ± 2.1  -83.5 ± 0.4
O=C[C@H]1[C@@H](Br)[C@H]1N=O>>O=C[C@@H]1ON=C[C@@H]1Br  23.9 ± 2.1  -33.4 ± 0.6
C=C(O)N1CC1=C=C=O>>O=C=C=C1CN=C(O)C1  25.6 ± 0.7  -47.1 ± 0.6
C=C(O)C(C)BO>>C/C=C(/O)CBO  27.1 ± 0.5  1.9 ± 0.5
CC/C(SN(N)Br)=C(/C)N>>CCC(=S)C(C)(N)N(N)Br  36.1 ± 0.7  -4.1 ± 0.7
NC(S)C=S>>N/C=C\SS  38.9 ± 2.1  -8.2 ± 0.4
C[C@H]1O[C@H]1C=C=O>>CC1OC=CC1=O  51.1 ± 0.3  -34.4 ± 0.3
C=C[C@]1([C@H](C)Cl)O[C@@H]1O>>C[C@H](Cl)C1=CC[C@@H](O)O1  53.7 ± 2.1  -23.6 ± 0.6
CCC(=C=O)C(C)N>>CC/C(=C\N)C(C)=O  60.7 ± 0.6  -16.3 ± 0.6
FC1C=N1>>FN1C=C1  72.5 ± 0.6  60.2 ± 0.3